Computed reactions, easiest found (electronic energies, gas phase; reactants and products apart; from a machine-learned potential)

**CC1(F)C=N1.SC1=C(Cl)SC1**
→ C[C@]1(F)N[C@@H]1[C@]1(Cl)SCC1=S: ΔE = -34.2 ± 0.8 kcal/mol, barrier 13.5 ± 0.8 kcal/mol  (addition)
→ C[C@]1(F)N[C@@H]1[C@]1(Cl)SC=C1S: ΔE = -28.3 ± 0.8 kcal/mol, barrier 30.7 ± 0.8 kcal/mol  (addition)
→ C[C@]1(F)N[C@@H]1SC1=C(Cl)SC1: ΔE = -29.2 ± 0.8 kcal/mol, barrier 33.8 ± 0.9 kcal/mol  (addition)
→ C[C@]1(F)CN1[C@@]1(Cl)SC=C1S: ΔE = -25.1 ± 0.8 kcal/mol, barrier 43.4 ± 0.8 kcal/mol  (addition)
**CCN(C)C(=C=C=O)C(C)F**
→ C/N=C(/C=C=O)C(C)F.C=C: ΔE = 16.1 ± 0.8 kcal/mol, barrier 53.3 ± 0.8 kcal/mol  (loss of ethylene)
→ C=[N+](CC)C(=C=C[O-])C(C)F: ΔE = 44.1 ± 0.8 kcal/mol, barrier 57.5 ± 0.8 kcal/mol  ([1,5] hydrogen shift)
→ C/N=C(\C=C=O)C(C)F.C=C: ΔE = 12.7 ± 0.8 kcal/mol, barrier 62.0 ± 0.8 kcal/mol  (loss of ethylene)
→ CC/N=C(/C(C)=C=O)C(C)F: ΔE = -12.9 ± 0.8 kcal/mol, barrier 68.1 ± 0.8 kcal/mol  ([1,3] shift of a group)
→ C=CF.CCN(C)C#CC=O: ΔE = 42.9 ± 0.8 kcal/mol, barrier 73.4 ± 0.8 kcal/mol
**C[C@H]1[SiH2][C@H]1C**
→ C=CC(C)[SiH3]: ΔE = -9.9 ± 0.3 kcal/mol, barrier 44.2 ± 0.3 kcal/mol
**C=CC(N)(N=N)C(C)=S**
→ C=C/C([NH3+])=C(\C)[S-].N#N: ΔE = -44.5 ± 0.7 kcal/mol, barrier 3.2 ± 0.7 kcal/mol  (loss of nitrogen)
→ C=C/C(N)=C(\C)S.N#N: ΔE = -56.7 ± 0.6 kcal/mol, barrier 5.8 ± 0.6 kcal/mol  (loss of nitrogen)
→ C/C=C(\N)C(C)=S.N#N: ΔE = -63.5 ± 0.6 kcal/mol, barrier 9.2 ± 0.6 kcal/mol  (loss of nitrogen)
→ C/C=C(/N)N=N.C=C=S: ΔE = 20.7 ± 0.6 kcal/mol, barrier 61.7 ± 0.6 kcal/mol
**CCCBOC**
→ BOC.C=CC: ΔE = 32.8 ± 0.4 kcal/mol, barrier 45.0 ± 0.4 kcal/mol  (loss of propene)
→ COB1CCC1.[H][H]: ΔE = 33.8 ± 0.4 kcal/mol, barrier 65.4 ± 0.4 kcal/mol  (loss of hydrogen)
→ C.CCCB=O: ΔE = -15.7 ± 0.4 kcal/mol, barrier 80.5 ± 0.4 kcal/mol  (loss of methane)
**CC(=N)C(=N)N.CC=C=C(F)Cl**
→ C/C=C\C(F)(Cl)NC(=N)C(C)=N: ΔE = -39.9 ± 0.8 kcal/mol, barrier 47.2 ± 0.8 kcal/mol  (addition)
**C/C=N/C(F)/N=C\Cl**
→ Cl.[C-]#[N+]C(F)/N=C/C: ΔE = 22.5 ± 0.6 kcal/mol, barrier 44.0 ± 0.6 kcal/mol  (loss of hydrogen chloride)
**FC#CC1(CCl)CO1**
→ O=CC(C#CF)CCl: ΔE = -20.4 ± 0.6 kcal/mol, barrier 51.6 ± 2.1 kcal/mol
→ FC1=C=C(CCl)CO1: ΔE = -15.3 ± 0.6 kcal/mol, barrier 52.2 ± 0.6 kcal/mol  ([1,3] shift of a group)
→ FC#CC1(Cl)COC1: ΔE = 2.0 ± 0.6 kcal/mol, barrier 60.5 ± 0.6 kcal/mol
→ OC/C(C#CF)=C/Cl: ΔE = -12.9 ± 0.6 kcal/mol, barrier 60.9 ± 0.6 kcal/mol
→ OC/C(C#CF)=C\Cl: ΔE = -12.1 ± 0.6 kcal/mol, barrier 63.0 ± 0.6 kcal/mol
→ F/C(Cl)=C1/CC12CO2: ΔE = -1.5 ± 0.6 kcal/mol, barrier 69.2 ± 2.1 kcal/mol
→ O=CC(=C=CF)CCl: ΔE = -37.2 ± 0.6 kcal/mol, barrier 74.3 ± 0.6 kcal/mol